Partners for O=Cc1cccs1: lowest computed barriers found (gas phase, electronic energies; relative to separate molecules; machine-learned potential)

| partner | products | barrier (eV) | reaction energy (eV) |
|---|---|---|---|
| ozone | O=CC1=C[C@H]2OOO[C@H]2S1 | 0.39 ± 0.07 | -1.51 ± 0.08 |
| vinyl alcohol | O=CCC(O)c1cccs1 | 0.71 ± 0.03 | -0.88 ± 0.03 |
| hydrogen chloride | OC(Cl)c1cccs1 | 0.82 ± 0.02 | -0.23 ± 0.02 |
| dimethylamine | CN(C)C(O)c1cccs1 | 1.04 ± 0.03 | -0.50 ± 0.03 |
| 1,3-butadiene | C1=CCC(c2cccs2)OC1 | 1.19 ± 0.03 | -0.87 ± 0.03 |
| methanethiol | CSC1C=CS/C1=C/O | 1.21 ± 0.03 | +0.17 ± 0.03 |
| 1-methoxybutadiene | CO[C@H]1C=CC[C@H]2C=CS[C@]21C=O | 1.23 ± 0.04 | -0.55 ± 0.04 |
| methanol | COC(O)c1cccs1 | 1.46 ± 0.03 | -0.44 ± 0.03 |
| nitrone | CN(O)CC(=O)c1cccs1 | 1.47 ± 0.03 | -1.04 ± 0.03 |
| imidazole | O=C[C@]12SC=C[C@H]1[C@@H]1C=N[C@H]2N1 | 1.53 ± 0.04 | +0.76 ± 0.04 |